Isomers, calculated energies in kJ/mol (gas phase, electronic energies; best shapes found; ±3 kJ/mol)

C/C=C(/C)[C@H](N)[C@@H](C)SC  0
C/C=C(/C)[C@H](NC)[C@@H](C)S  23
C/C=C(/C)C([NH3+])[C-](C)SC  245

---

COC(N)C(=S)CCl  0
C=C(SN)C(Cl)OC  31
CO/C=C(/CCl)SN  35
CO/C=C(/CCl)[NH2+][S-]  106

---

CS[C@]1(C)N=CC[C@H]1/C=N/[SiH3]  0
CS/C(C)=C(\C=N\[SiH3])CC=N  47
C=C(SC)[C@]1(/C=N/[SiH3])C[C@@H]1N  96
CS[C@H](C)[C@@]1(/C=N/[SiH3])CC=N1  107

---

C=C(CC)NSC(=O)O  0
C/C=C(\COC=O)NS  69
CC(O)C(=N)COC=S  77
C=C(NSC=O)C(C)O  78
C/C=C(\CO)NSC=O  97
C/C=C1\COC(O)SN1  109
[CH2-][OH+]C(O)SN=C=CC  557

---

ClC1CCCOC1  0
C[C@H]1C[C@H](Cl)CO1  8
C[C@H]1C[C@@H](Cl)CO1  10
C=CCCC(O)Cl  40
C=CCC(Cl)CO  53
C=CC(CO)CCl  62

---

C[C@]12N[C@](C)(OC(=O)O1)SO2  0
CC1=NC(C)(OS)OC(=O)O1  21
C=C(O)NC1(C)OSC(=O)O1  67
C=C1NC(C)(OS)OC(=O)O1  83